Computed reactions, easiest found (gas phase, electronic energies; reactants and products apart; closed-shell steps only; from a machine-learned potential, ±4 kJ/mol)

Start: C/C=C(/C#CCNC)C(C)C
  C#C/C(=C/C)C(C)C.C=NC   energy change 86 kJ/mol, Ea = 332 kJ/mol
  CC(C)[C@H]1C#CCNC[C@@H]1C   energy change 35 kJ/mol, Ea = 481 kJ/mol

Start: C1=CCC=C1.C=C=CC(F)(F)F
  C=C1[C@H]2C=C[C@H](C2)[C@H]1C(F)(F)F   energy change -176 kJ/mol, Ea = 66 kJ/mol
  FC(F)(F)/C=C1\C[C@H]2C=C[C@@H]1C2   energy change -176 kJ/mol, Ea = 71 kJ/mol
  C=C=C(C1C=CCC1)C(F)(F)F   energy change -87 kJ/mol, Ea = 184 kJ/mol
  C1=CCC=C1.CC#CC(F)(F)F   energy change 9 kJ/mol, Ea = 311 kJ/mol